[R]C(C)Cl with hydroxyborane: calculated barriers against R (gas phase, no zero-point energy; reactants and products apart; lowest routes found; ±0.5 kcal/mol)

R = chloro: BO.CC(Cl)Cl → OBCC(Cl)Cl.[H][H]

R,barrier / kcal/mol,reaction energy / kcal/mol
chloro,43,3
trifluoromethyl,44,3
difluoromethyl,45,3
methyl,45,3
mercapto,45,2
H,45,3
bromo,46,3
fluoromethyl,48,3